Calculated reaction energies (electronic energies, gas phase; ±0.6 kcal/mol)

reactant: C=CN=C=C(C)NC
product: CN/C(C)=C1\CC=N1
reaction energy: -7.5 kcal/mol

reactant: C=CN=C=C(C)NC
product: C/C=N\[C]/C(C)=N/C
reaction energy: 11.1 kcal/mol

reactant: C=CN=C=C(C)NC
product: C=C(NC)C1=NC1C
reaction energy: -1.9 kcal/mol